Computed reactions and their energies (gas phase, no zero-point energy; reactants and products apart; closed-shell steps only; ±0.7 kcal/mol)

reactant: CCC(C)(O)/C(C)=N\NS
product: CCC(C)(O)/C(C)=[NH+]\N[S-]
reaction energy: 22.3 kcal/mol

reactant: CCC(C)(O)/C(C)=N\NS
product: C.CC/C(O)=C(C)\N=N\S
reaction energy: 8.9 kcal/mol

reactant: CCC(C)(O)/C(C)=N\NS
product: C=C(CC)/C(C)=N\NS.O
reaction energy: 12.6 kcal/mol

reactant: CCC(C)(O)/C(C)=N\NS
product: C.CCC(=O)/C(C)=N\NS
reaction energy: 4.1 kcal/mol

reactant: CCC(C)(O)/C(C)=N\NS
product: C/C=N/NS.CCC(C)=O
reaction energy: 7.5 kcal/mol

reactant: CC1(PO)C=N1.CN/C(O)=C/O
product: CC1(PO)C=N1.CNC(=O)CO
reaction energy: -26.4 kcal/mol

reactant: CC1(PO)C=N1.CN/C(O)=C/O
product: CN[C@](O)(C=O)N1C[C@]1(C)PO
reaction energy: -36.0 kcal/mol

reactant: C[C@H]1C(=C(F)[C@H](C)N)[C@@H]1C
product: C/C=C(CC)\C(F)=C(/C)N
reaction energy: -22.4 kcal/mol

reactant: C[C@H]1C(=C(F)[C@H](C)N)[C@@H]1C
product: C[C@H]1C([C@@]2(F)N[C@H]2C)[C@@H]1C
reaction energy: -2.8 kcal/mol

reactant: C[C@H]1C(=C(F)[C@H](C)N)[C@@H]1C
product: C.C/C(N)=C(/F)C1=CC1C
reaction energy: 25.7 kcal/mol

reactant: C=CNNON.SC12CN1CN2
product: NONNCCN1CN2CC12S
reaction energy: -18.7 kcal/mol

reactant: C=C=C(C)Cl.O=C1NNC1O
product: C=C(Cl)C(=C)[C@]1(O)NN[C@@H]1O
reaction energy: -16.6 kcal/mol

reactant: C=C=C(C)Cl.O=C1NNC1O
product: C=C(OC1=NN[C@H]1O)[C@@H](C)Cl
reaction energy: -16.8 kcal/mol

reactant: C=C=C(C)Cl.O=C1NNC1O
product: C/C(Cl)=C(\C)OC1=NNC1O
reaction energy: -17.9 kcal/mol

reactant: C/C=C/[C@H](C)[C@@](O)(Cl)CC
product: C/C=C/C(C)C(=O)CC.Cl
reaction energy: 9.8 kcal/mol

reactant: C/C=C/[C@H](C)[C@@](O)(Cl)CC
product: C/C=C/C(C)=C(/O)CC.Cl
reaction energy: 17.2 kcal/mol

reactant: C/C=C/[C@H](C)[C@@](O)(Cl)CC
product: C/C=C\CC.CCC(=O)Cl
reaction energy: 11.4 kcal/mol

reactant: C/C=C/[C@H](C)[C@@](O)(Cl)CC
product: CCC(=O)[C@@H](C)C[C@@H](C)Cl
reaction energy: -9.6 kcal/mol

reactant: C/C=C/[C@H](C)[C@@](O)(Cl)CC
product: CC[C@@]1(Cl)O[C@@H](C)C[C@@H]1C
reaction energy: -11.8 kcal/mol

reactant: C/C=C/[C@H](C)[C@@](O)(Cl)CC
product: C/C=C(\Cl)C(C)/C=C/C.O
reaction energy: 18.5 kcal/mol

reactant: C/C=C/[C@H](C)[C@@](O)(Cl)CC
product: C/C=C/C(C)/C(Cl)=C\C.O
reaction energy: 20.1 kcal/mol

reactant: C/C=C/[C@H](C)[C@@](O)(Cl)CC
product: C[C@H]1C[C@@H](C)[C@@H](C)[C@]1(O)Cl
reaction energy: -14.1 kcal/mol